Isomers, calculated energies in kcal/mol (gas phase, no zero-point energy; best shapes found; machine-learned potential, ±0.6 kcal/mol)

C=C1OC(=C)[C@H](O)[C@@H]1OC < C=C1O[C@@H](C(C)=O)[C@@H]1OC < C#C[C@@H](OC)[C@@H](O)C(C)=O < C#C[C@@H](OC)[C@@H](O)C(=C)O < COC1=C=CO[C@H](C)[C@@H]1O
0.0, 5.7, 13.3, 25.3, 29.1

---

COCC(F)C(=O)SC < CS[C@@]1(O)COC[C@H]1F < COCC(F)C(=S)OC < COC/C(F)=C(\O)SC
0.0, 0.9, 15.2, 19.8

---

CC1CCN=C(C=S)O1 < C=CCCNC(=O)C=S < CC(=O)CC/N=C/C=S < C/C=C\C/N=C(\O)C=S < C=CCC/N=C(\O)C=S
0.0, 1.2, 7.3, 17.7, 17.9

---

CC(=O)/C=C(/C)CO < C=C(CO)CC(C)=O < C[C@@]12CO[C@@](C)(C1)O2 < CC1=CC(C)(CO)O1
0.0, 3.2, 14.9, 23.1

---

C=C1CC(=N)C=C(N)O1 < C=C1CC(=N)CC(=N)O1 < CC(=O)CC(=N)C=C=N < C=C1CC([NH-])=CC(=N)[OH+]1
0.0, 1.6, 11.1, 57.2

---

CC(=N)O[SiH2]/C(O)=C/O < CC1(N)O[SiH2]C(O)=C1O < C[C@@]1(N)O[SiH2]C(=O)[C@@H]1O < CC(=N)C(O)C(=O)[SiH2]O < CC(N)(C=O)O[SiH2]C=O
0.0, 0.2, 2.4, 3.0, 16.6